Calculated reactions, lowest barriers found (gas phase, electronic energies; products apart; closed-shell steps only)

C=C(C=O)C(C)(O)CC

| product | barrier (kcal/mol) | reaction energy (kcal/mol) | kind |
|---|---|---|---|
| C/C(O)=C(\C)C=O.C=C | 51 ± 1 | 14 ± 1 | loss of ethylene |
| C=C=CO.CCC(C)=O | 53 ± 1 | 37 ± 1 |  |
| C=C(C=O)C(=C)CC.O | 72 ± 1 | 16 ± 1 | loss of water |
| C=C(C=O)C(C)=O.CC | 86 ± 1 | 13 ± 1 | loss of ethane |
| C.C=C(C=O)C(=O)CC | 86 ± 1 | 10 ± 1 | loss of methane |
| C=CC=O.CCC(C)=O | 90 ± 1 | 13 ± 1 |  |


CC#C[C@H](C)[C@H](O)NCC=O

| product | barrier (kcal/mol) | reaction energy (kcal/mol) | kind |
|---|---|---|---|
| CC=C=CC.O=CCNC=O | 50 ± 1 | 2 ± 1 |  |
| CC1=C=C(C)[C@H](O)NC[C@H]1O | 51 ± 1 | 6 ± 1 |  |
| CC#C/C(C)=C/NCC=O.O | 56 ± 1 | 12 ± 1 | loss of water |
| CC#CC(C)/C=N/CC=O.O | 60 ± 1 | 14 ± 1 | loss of water |
| C/C(C=O)=C1\CN[C@@H](O)[C@H]1C | 70 ± 2 | -31 ± 1 |  |
| C/C=C1\[C@H](C)[C@H](O)N1CC=O | 86 ± 1 | -9 ± 1 |  |
| CC1=C[C@H](C)[C@H](O)N1CC=O | 86 ± 1 | -27 ± 1 |  |


C[C@H]1O[C@@H]2ON1C2(C)C

| product | barrier (kcal/mol) | reaction energy (kcal/mol) | kind |
|---|---|---|---|
| CC(C)=NC(C)OC=O | 23 ± 2 | -65 ± 1 |  |


C=CC(CCC(=O)O)N=C

| product | barrier (kcal/mol) | reaction energy (kcal/mol) | kind |
|---|---|---|---|
| C#N.C/C=C/CCC(=O)O | 43 ± 1 | 0 ± 1 | loss of hydrogen cyanide |
| C=CC1CC=C(O)OCN1 | 45 ± 1 | 17 ± 1 |  |
| C=NC1CCOC(=O)CC1 | 58 ± 1 | -5 ± 1 |  |
| C=NC1=CCC(O)(O)CC1 | 66 ± 1 | -1 ± 1 |  |
| O=C(O)CCC1=NCCC1 | 68 ± 1 | -28 ± 1 |  |
| C=CC(CC)N=C.O=C=O | 77 ± 1 | -5 ± 1 | loss of carbon dioxide |
| C=CC(CC=C=O)N=C.O | 85 ± 1 | 38 ± 1 | loss of water |
| C=N[C@H]1CC[C@@H](C(=O)O)C1 | 93 ± 1 | -17 ± 1 |  |


O=C(O)CCC(=O)OP(=O)(O)O

| product | barrier (kcal/mol) | reaction energy (kcal/mol) | kind |
|---|---|---|---|
| O=C=CCC(=O)O.O=P(O)(O)O | 46 ± 1 | 35 ± 1 |  |
| O=C1CCC(=O)O1.O=P(O)(O)O | 51 ± 1 | 11 ± 1 |  |
| O=P(O)(O)OC1(O)CC=C(O)O1 | 54 ± 1 | 33 ± 1 |  |
| O=C1CC(C(=O)O)P(O)(O)(O)O1 | 54 ± 1 | 28 ± 1 |  |
| O=C1CCC(O)(OP(=O)(O)O)O1 | 55 ± 1 | 5 ± 1 |  |
| CCC(=O)OP(=O)(O)O.O=C=O | 79 ± 1 | -5 ± 1 | loss of carbon dioxide |


NC#CC=C(N)N

| product | barrier (kcal/mol) | reaction energy (kcal/mol) | kind |
|---|---|---|---|
| N=C(N)C=C=CN | 38 ± 1 | -6 ± 1 | [1,5] hydrogen shift |
| [NH-]C=C=CC(N)=[NH2+] | 70 ± 1 | 21 ± 1 | [1,2] hydrogen shift |
| N=C=C=CC(N)N | 84 ± 1 | 16 ± 1 | [1,5] hydrogen shift |


CC(C)CO/C=C\[SiH3]

| product | barrier (kcal/mol) | reaction energy (kcal/mol) | kind |
|---|---|---|---|
| C=C(C)C.O=CC[SiH3] | 49 ± 1 | 6 ± 1 |  |
| CC(C)C.O=CC=[SiH2] | 71 ± 1 | 22 ± 1 |  |
| CC(C)CC([SiH3])C=O | 71 ± 1 | -15 ± 1 | [1,3] shift of a group |
| C[C@H]1CO[C@H](C[SiH3])C1 | 86 ± 1 | -14 ± 1 |  |


C=COCS(C)=O

| product | barrier (kcal/mol) | reaction energy (kcal/mol) | kind |
|---|---|---|---|
| C=COC[S+]([CH2-])O | 51 ± 1 | 29 ± 1 | [1,3] hydrogen shift |
| C=CO[CH-][S+](C)O | 52 ± 1 | 28 ± 1 | [1,3] hydrogen shift |
| [CH2-][S+]1COC(C)O1 | 68 ± 1 | 9 ± 1 |  |
| [CH2-][S+]1COCCO1 | 79 ± 1 | 19 ± 1 |  |
| C=COS(=O)CC | 80 ± 1 | -12 ± 1 |  |


CC(C)(N)C(C)(N)N

| product | barrier (kcal/mol) | reaction energy (kcal/mol) | kind |
|---|---|---|---|
| CC(=N)C(C)(C)N.N | 52 ± 1 | 12 ± 1 | loss of ammonia |
| C=C(C)C(C)(N)N.N | 70 ± 1 | 19 ± 1 | loss of ammonia |
| C.CC(=N)C(C)(N)N | 86 ± 2 | 14 ± 1 | loss of methane |
| C=C(N)N.C[C-](C)[NH3+] | 87 ± 1 | 85 ± 1 |  |
| CC(=N)N.CC(C)N | 92 ± 1 | 10 ± 1 |  |
| CC(N)CC(C)(N)N | 117 ± 2 | 3 ± 1 |  |


CN/C(C)=C(/C)CC=N

| product | barrier (kcal/mol) | reaction energy (kcal/mol) | kind |
|---|---|---|---|
| C/N=C(\C)[C@]1(C)C[C@@H]1N | 24 ± 1 | 7 ± 1 |  |
| C=C(C)/C(C)=N/C.C=N | 62 ± 2 | 22 ± 1 |  |
| CN/C(C)=C(C)\C=C\N | 68 ± 1 | 1 ± 1 | [1,3] hydrogen shift |
| C[C@H]1N(C)[C@]1(C)CC=N | 77 ± 1 | 14 ± 1 |  |


N#C/C=C/OC[SiH3]

| product | barrier (kcal/mol) | reaction energy (kcal/mol) | kind |
|---|---|---|---|
| N#CC1COC[SiH2]1 | 57 ± 1 | -18 ± 1 |  |
| C[SiH2]O/C=C/C#N | 62 ± 1 | -46 ± 1 |  |
| N#CC/C=[O+]\C[SiH2-] | 66 ± 2 | 63 ± 2 | [1,5] hydrogen shift |
| C=[SiH2].N#C/C=C/O | 76 ± 1 | 30 ± 1 |  |
| N=C=C[C@H]1O[C@H]1[SiH3] | 94 ± 1 | 32 ± 1 |  |
| N=C=C[C@H]1O[C@@H]1[SiH3] | 95 ± 1 | 31 ± 1 |  |


CCCO/C=C/SC

| product | barrier (kcal/mol) | reaction energy (kcal/mol) | kind |
|---|---|---|---|
| C=CC.CSCC=O | 51 ± 1 | 8 ± 1 | loss of propene |
| CSCC1CCCO1 | 89 ± 1 | -14 ± 1 |  |